Calculated start, saddle point and product (electronic energies, gas phase; from a machine-learned potential, ±0.6 kcal/mol)

C[Si@@H]1NC[C@H]1F → C=CF.C[SiH]=N (retro-[2+2] cycloaddition)

Reactant (Å):
C 1.75 -0.74 1.13
Si 0.36 0.37 0.59
N -1.20 -0.34 0.53
C -1.54 0.18 -0.81
C -0.11 0.56 -1.24
F -0.04 1.82 -1.82
H 2.71 -0.24 0.99
H 1.66 -0.98 2.19
H 1.75 -1.67 0.57
H 0.50 1.67 1.29
H -1.93 -0.56 1.18
H -2.16 1.08 -0.80
H -2.02 -0.57 -1.45
H 0.32 -0.15 -1.94

Transition state (Å), 56.2 kcal/mol above it:
C 1.45 -0.94 0.83
Si 0.10 0.31 0.81
N -1.38 -0.30 1.23
C -1.18 0.09 -1.01
C -0.01 0.78 -1.30
F -0.09 2.13 -1.45
H 2.38 -0.56 0.38
H 1.66 -1.20 1.87
H 1.15 -1.85 0.31
H 0.57 1.67 1.17
H -2.12 0.35 1.48
H -2.12 0.60 -0.96
H -1.20 -0.98 -1.14
H 0.85 0.34 -1.78

Product (Å), at 34.6 kcal/mol:
C 1.25 -1.00 1.10
Si -0.19 0.09 1.46
N -1.60 -0.56 1.83
C -0.91 0.35 -1.58
C 0.25 0.89 -1.94
F 0.43 2.21 -1.97
H 1.81 -0.64 0.23
H 1.93 -1.01 1.95
H 0.91 -2.02 0.92
H 0.18 1.53 1.46
H -2.39 0.02 2.08
H -1.76 0.96 -1.33
H -1.01 -0.72 -1.57
H 1.14 0.35 -2.22

Changing bonds at start, saddle and product (Å; atoms numbered as listed): Si2–C5 1.90, 2.16, 3.52; N3–C4 1.47, 2.28, 3.60


CC1=C(O)CN[C@@H]1[C@@H](C)N → CC1=CNCC1O.CC=N

Reactant (Å):
C -1.69 -1.32 -0.03
C -0.61 -0.48 -0.64
C 0.13 -0.80 -1.70
O 0.13 -1.93 -2.45
C 1.05 0.29 -2.12
N 0.66 1.39 -1.24
C -0.24 0.90 -0.18
C 0.43 0.98 1.21
C -0.57 0.76 2.35
N 1.56 0.08 1.39
H -2.06 -2.07 -0.73
H -1.35 -1.85 0.87
H -2.54 -0.71 0.26
H -0.52 -2.55 -2.09
H 2.10 -0.02 -2.00
H 0.91 0.54 -3.17
H 1.46 1.86 -0.85
H -1.13 1.54 -0.14
H 0.82 2.00 1.30
H -0.09 0.97 3.30
H -1.43 1.42 2.23
H -0.92 -0.26 2.37
H 1.26 -0.88 1.24
H 2.27 0.26 0.69

Transition state (Å), 59.3 kcal/mol above it:
C -1.83 -1.09 -0.27
C -0.73 -0.22 -0.77
C 0.49 -0.71 -1.33
O 0.63 -1.93 -1.97
C 1.16 0.47 -2.00
N 0.54 1.62 -1.30
C -0.48 1.10 -0.44
C 0.57 0.75 1.36
C -0.46 0.52 2.43
N 1.50 -0.18 1.06
H -2.27 -1.66 -1.09
H -1.46 -1.81 0.47
H -2.62 -0.50 0.20
H 0.20 -2.61 -1.45
H 2.24 0.46 -1.86
H 0.94 0.49 -3.07
H 1.23 2.16 -0.80
H -1.22 1.78 -0.05
H 0.92 1.78 1.27
H -0.01 0.59 3.42
H -1.26 1.25 2.38
H -0.90 -0.48 2.33
H 1.27 -1.05 1.54
H 1.16 -0.64 -0.16

Product (Å), at 16.4 kcal/mol:
C -1.95 -0.86 -0.11
C -0.90 -0.02 -0.76
C 0.25 -0.60 -1.54
O -0.17 -1.17 -2.78
C 1.10 0.64 -1.85
N 0.18 1.78 -1.68
C -0.87 1.31 -0.89
C 1.21 0.27 1.83
C 0.13 0.06 2.85
N 2.06 -0.58 1.42
H -2.45 -1.51 -0.82
H -1.52 -1.50 0.67
H -2.71 -0.24 0.36
H -0.75 -1.91 -2.59
H 1.93 0.69 -1.14
H 1.49 0.59 -2.86
H 0.62 2.62 -1.35
H -1.59 2.02 -0.50
H 1.27 1.27 1.40
H 0.27 0.73 3.70
H -0.84 0.30 2.41
H 0.12 -0.96 3.20
H 1.91 -1.47 1.89
H 0.82 -1.34 -0.98

Bond lengths, start to saddle to product (Å; atoms in order): C7–C8 1.54, 2.11, 3.58; N10–H24 1.01, 1.34, 2.80; C3–H24 3.39, 1.35, 1.09


C=C1C(F)=NNCC1C → CC1=C(F)N=NCC1C ([1,5] hydrogen shift)

Reactant (Å):
C 1.14 -1.29 -1.31
C 0.75 -0.23 -0.58
C 1.69 0.82 -0.20
F 2.88 0.80 -0.83
N 1.49 1.80 0.58
N 0.36 1.78 1.36
C -0.56 0.66 1.26
C -0.66 0.08 -0.15
C -1.60 -1.11 -0.19
H 0.43 -2.04 -1.63
H 2.17 -1.41 -1.60
H -0.05 2.70 1.38
H -1.53 1.00 1.62
H -0.22 -0.13 1.93
H -1.04 0.86 -0.82
H -1.72 -1.50 -1.20
H -1.22 -1.92 0.45
H -2.59 -0.83 0.18

Transition state (Å), 61.2 kcal/mol above it:
C 0.60 1.54 -1.11
C 0.88 0.23 -0.60
C 1.48 0.36 0.72
F 2.72 0.04 1.03
N 0.73 0.89 1.62
N -0.52 1.30 1.25
C -1.20 0.14 0.74
C -0.36 -0.57 -0.47
C -0.15 -2.04 -0.15
H -0.05 1.60 -1.98
H 1.41 2.27 -1.11
H -0.12 1.85 -0.11
H -2.20 0.42 0.42
H -1.25 -0.61 1.52
H -0.96 -0.46 -1.38
H 0.34 -2.56 -0.97
H -1.11 -2.53 0.05
H 0.47 -2.16 0.74

Product (Å), at 6.0 kcal/mol:
C 1.17 0.86 -1.59
C 0.56 0.57 -0.26
C 1.09 0.96 0.90
F 2.20 1.69 0.98
N 0.67 0.54 2.18
N -0.49 0.08 2.33
C -1.38 0.10 1.14
C -0.68 -0.27 -0.15
C -0.33 -1.76 -0.23
H 1.32 -0.06 -2.15
H 2.12 1.37 -1.50
H 0.50 1.49 -2.18
H -1.77 1.12 1.08
H -2.21 -0.57 1.36
H -1.34 -0.02 -0.98
H 0.21 -1.99 -1.14
H -1.24 -2.37 -0.21
H 0.29 -2.05 0.62

Bond lengths, start to saddle to product (Å; atoms in order): N6–H12 1.01, 1.52, 4.83; C1–H12 4.95, 1.27, 1.09